Partners for SCc1ccccc1: lowest computed barriers found (gas phase, electronic energies; reactants and products apart; closed-shell steps only; machine-learned potential, ±4 kJ/mol)

| partner | products | barrier (kJ/mol) | reaction energy (kJ/mol) |
|---|---|---|---|
| ozone | SC[C@@]12C=CC=C[C@@H]1OOO2 | 44 | -102 |
| methylborane | CBC1C=C(CS)C=CC1 | 68 | 4 |
| phosphaethene | SCC1=C[C@@H]2C=C[C@H]1PC2 | 75 | -37 |
| nitrone | CN1C[C@@H]2C=CC=C(CS)[C@@H]2O1 | 106 | 2 |
| N,N-dimethylvinylamine | CN(C)[C@@H]1C[C@@H]2C=C[C@H]1C(CS)=C2 | 154 | 23 |
| hydroxyborane | OBC1(CS)C=CC=CC1 | 165 | 8 |
| furan | SCC1=C[C@@H]2[C@H](C=C1)[C@@H]1C=C[C@H]2O1 | 171 | 81 |
| nitric acid | O.O=[N+]([O-])SCc1ccccc1 | 173 | -98 |